Isomers by computed energy, kcal/mol (gas phase, electronic energies; best shapes found; ±0.5 kcal/mol)

CCN=[PH](N)OC  0
COCN(C)PN  20
CCN(N)POC  34
CCN(OC)PN  47

C/C(=C/N)C(N)=O  0
CC(C=N)C(N)=O  6
C/C(C=N)=C(/N)O  19
CC(C=N)C(=N)O  20